Dissociation: 6 computed examples (gas phase, electronic energies; products in contact; machine-learned potential)

(reaction energy, barrier; kcal/mol)
CO/C(C)=N\C(N)Cl | CO/C(C)=N\C=[NH2+].[Cl-] | -0.1 ± 0.6 | 16.2 ± 0.6
C#C[C@H](C(=S)CF)[C@](C)(N)Br | C#CC(C(C)=[NH2+])C(=S)CF.[Br-] | 8.1 ± 0.8 | 20.2 ± 0.8
C=C(C)N(N)OO | C=C(C)N=[NH2+].[O-]O | 16.7 ± 2.1 | 25.5 ± 2.1
C#CB(CC)NC(C)Cl | C#CB(CC)/[NH+]=C/C.[Cl-] | 25.4 ± 0.6 | 38.4 ± 0.7
CC(=S)C(=S)/N=C\C(=O)O | CC#[S+].[O-]/C(O)=C\N=C=S | 41.7 ± 0.7 | 43.0 ± 0.7
C=C/C=C/OP1=NC=[BH-][NH+]=1 | C=C/C=C/[O-].[BH-]1=C[N+]#P=[NH+]1 | 44.9 ± 2.1 | 49.9 ± 2.1